Addition, calculated (electronic energies, gas phase; relative to separate molecules; closed-shell steps only; machine-learned potential)

reaction energy, barrier in kJ/mol
C1=NCN2CC=12.CNC#CC=S>>CNC(=C=C[S-])C1=NC[N+]2=C1C2  -272 ± 9  -12 ± 9
CN(S)C#CN.NC(=S)SSS>>CN(S)C([C]N)SC(=N)SSS  -9 ± 4  47 ± 4
C=C(F)OC=S.CO/C=C(/C)S>>CO[C@@H](C(C)=S)[C@](C)(F)OC=S  -122 ± 4  122 ± 4
CNC(=O)N=S.OC1CCN1O>>CN/C(O)=N/S[C@@H]1C[C@H](O)N1O  -150 ± 9  135 ± 9
C[SiH2]SSC.Cc1coc(Cl)n1>>CSS[Si@@H](C)[C@H]1O[C@H](Cl)N=C1C  -75 ± 4  140 ± 4
C=C=C1CC1Cl.CCNC(F)=S>>C#C[C@@]1(S[C@@H](F)NCC)C[C@H]1Cl  -40 ± 4  171 ± 4
CC(C)(S)CO.NCC=C1CC1>>CC(C)(CO)SC1(CCN)CC1  -125 ± 4  180 ± 4
Clc1coc(Cl)n1.O/C=C1\NCO1>>O/C(=C1\NCO1)[C@@H]1O[C@@H](Cl)N=C1Cl  -86 ± 4  180 ± 4
CN=C=CN=O.NC(=S)CO>>CN(C#CN=O)SC(N)CO  102 ± 3  181 ± 3
C=[N+](C)[O-].S=C=S>>C=[N+]([O-])CSC=S  43 ± 2  191 ± 2
C=CC(O)SP.O=c1ocns1>>C=C[C@@H](O[C@H]1NSC(=O)O1)SP  -19 ± 4  193 ± 4
C=CC(=C)C.S=C=S>>C=CC(=C)CSC=S  41 ± 2  196 ± 2
F.S=C=S>>FC(=S)S  67 ± 1  223 ± 1
C=C/C=C/OC.S=C=S>>COC=C=CCSC=S  105 ± 3  245 ± 3
C[SiH2]SSC.Cc1coc(Cl)n1>>CSS[SiH2]C[C@@H]1O[C@@H](Cl)N=C1C  -42 ± 4  269 ± 4